[R]C=CCCl with cyanomethanide (substitution at carbon): computed barriers for 9 substituents R (gas phase, no zero-point energy; relative to the pair in contact; products in contact; lowest routes found; ±0.03 eV)

R = chloro: Cl/C=C/CCl.[CH2-]C#N → N#CCC/C=C/Cl.[Cl-]

| R | barrier relative to R = H (eV) | reaction energy (eV) |
|---|---|---|
| 2-furyl | 0.01 | -2.37 |
| propargyl | 0.21 | -2.30 |
| trifluoromethyl | -0.17 | -2.53 |
| tert-butyl | 0.22 | -2.16 |
| ethyl | -0.01 | -2.39 |
| H | 0.00 | -2.42 |
| difluoromethyl | 0.05 | -2.40 |
| chloro | 0.00 | -2.35 |
| propynyl | -0.06 | -2.35 |
(R = H: 0.27 eV)